Calculated relative energies of isomers, kJ/mol (gas phase, no zero-point energy; best shapes found; machine-learned potential, ±2 kJ/mol)

isomer,energy
CCC/C(=N/C)NC,0
C/C=C(\CNC)NC,57
CCC1(NC)CN1C,106
[CH2-]/[N+](C)=C(\CC)NC,201
[CH2-]/[N+](C)=C(/CC)NC,203
CCC1([NH2+]C)[CH-]N1C,384